Calculated reaction path (gas phase, electronic energies; ±2 kJ/mol)

CP1CO/C1=[S+]\[BH2-][Si]1(C)CO1 → CP1C[O+]2[C@]13CO[Si@]2(C)[BH2-]S3

Start (Å)
C -0.88 4.05 0.15
P -1.60 2.49 0.82
C -2.06 1.61 -0.78
O -0.82 0.82 -0.77
C -0.25 1.33 0.32
S 1.21 0.93 0.92
H -0.37 3.90 -0.79
H -1.69 4.77 0.03
H -0.19 4.44 0.89
H -2.91 0.93 -0.72
H -2.10 2.22 -1.67
B 1.91 -0.42 -0.27
Si 1.02 -2.12 0.27
C 1.51 -3.64 -0.69
C -0.55 -2.21 1.18
O 0.74 -2.39 1.90
H 3.08 -0.43 0.02
H 1.68 -0.08 -1.40
H 2.59 -3.80 -0.63
H 1.25 -3.53 -1.74
H 1.01 -4.52 -0.29
H -1.16 -3.11 1.21
H -1.09 -1.33 1.54

Saddle point (Å), 76 kJ/mol above the start
C -1.28 3.18 0.17
P -1.60 1.43 0.63
C -1.60 0.64 -1.07
O -0.15 0.45 -1.05
C 0.09 0.78 0.25
S 1.63 1.28 0.77
H -0.65 3.26 -0.71
H -2.24 3.67 -0.00
H -0.79 3.66 1.01
H -2.10 -0.32 -1.12
H -1.87 1.27 -1.91
B 2.60 -0.26 0.02
Si 1.17 -1.60 0.35
C 0.55 -2.79 -0.93
C -0.28 -1.09 1.57
O 0.71 -2.12 1.85
H 3.60 -0.40 0.68
H 2.77 -0.13 -1.16
H 1.27 -3.60 -1.04
H 0.46 -2.30 -1.90
H -0.41 -3.24 -0.65
H -1.27 -1.50 1.36
H -0.28 -0.34 2.36

Product (Å), -179 kJ/mol from the start
C -1.34 2.88 -0.24
P -1.81 1.44 0.79
C -1.70 0.12 -0.53
O -0.23 0.09 -0.49
C -0.12 0.63 0.98
S 1.42 1.46 1.10
H -0.56 2.65 -0.95
H -2.23 3.24 -0.76
H -0.99 3.68 0.42
H -2.10 -0.84 -0.21
H -2.03 0.38 -1.53
B 2.48 -0.05 0.33
Si 1.00 -1.24 -0.26
C 0.83 -2.42 -1.66
C -0.25 -0.69 1.83
O 0.13 -1.81 1.04
H 3.10 -0.60 1.20
H 3.15 0.41 -0.55
H 1.54 -3.25 -1.54
H 1.07 -1.92 -2.60
H -0.17 -2.84 -1.72
H -1.28 -0.84 2.16
H 0.40 -0.58 2.70

Changing bonds at start, saddle and product (Å; atoms numbered as listed): Si13–C15 1.82, 1.96, 2.49; O4–Si13 3.62, 2.81, 1.83; C5–C15 3.66, 2.32, 1.57


CCC/C(O)=[O+]\C → CCCC#[O+].CO (loss of methanol)

Start (Å)
C -0.15 -0.71 0.35
C -0.72 0.38 1.16
O -1.96 0.28 1.50
O -0.13 1.45 1.51
C 1.29 1.67 1.21
C -0.40 -0.42 -1.15
C 0.18 -1.54 -2.00
H -0.66 -1.63 0.63
H 0.91 -0.81 0.55
H -2.26 1.06 1.99
H 1.48 1.43 0.17
H 1.44 2.72 1.40
H 1.88 1.06 1.89
H -1.47 -0.32 -1.32
H 0.06 0.54 -1.43
H -0.02 -1.36 -3.05
H 1.26 -1.63 -1.86
H -0.28 -2.50 -1.73

Saddle point (Å), 197 kJ/mol above the start
C -0.13 -0.81 0.17
C -0.74 0.18 1.06
O -1.83 0.21 1.63
O -0.20 1.43 1.35
C 1.21 1.72 1.65
C -0.48 -0.45 -1.30
C 0.03 -1.54 -2.23
H -0.53 -1.78 0.43
H 0.96 -0.81 0.31
H -1.26 1.39 1.97
H 1.78 1.45 0.77
H 1.24 2.79 1.82
H 1.51 1.16 2.52
H -1.56 -0.36 -1.38
H -0.04 0.52 -1.55
H -0.22 -1.29 -3.26
H 1.11 -1.64 -2.16
H -0.42 -2.50 -2.00

Product (Å), 79 kJ/mol from the start
C -0.57 -1.13 0.32
C -1.45 -0.46 1.25
O -2.28 -0.08 1.90
O 0.03 1.33 1.52
C 1.34 1.73 1.08
C -0.67 -0.50 -1.08
C 0.30 -1.21 -2.02
H -0.89 -2.18 0.33
H 0.43 -1.06 0.74
H -0.29 2.00 2.14
H 1.66 0.99 0.35
H 1.30 2.71 0.60
H 2.04 1.74 1.91
H -1.69 -0.60 -1.44
H -0.44 0.56 -1.01
H 0.23 -0.78 -3.01
H 1.33 -1.10 -1.67
H 0.07 -2.27 -2.09

Changing bonds at start, saddle and product (Å; atoms numbered as listed): C2–O4 1.27, 1.39, 2.34; O3–H10 0.97, 1.35, 2.89; O4–H10 2.22, 1.22, 0.96